Isomers, calculated energies in kcal/mol (electronic energies, gas phase; best shapes found; machine-learned potential)

O=C(/C=C\O)C(F)(F)F  0.0
O=C/C=C(\O)C(F)(F)F  0.8 ± 0.6
C=C(OC=O)C(F)(F)F  6.7 ± 0.6
O=CCC(=O)C(F)(F)F  6.8 ± 0.6
O=C(/C=C/O)C(F)(F)F  7.0 ± 0.6
C=COC(=O)C(F)(F)F  8.0 ± 0.6
O=C/C=C(/O)C(F)(F)F  11.2 ± 0.6

CC#CCCSC=O  0.0
C=C=C1CCSCO1  11.8 ± 0.6
C1#CCOCSCC1  26.6 ± 0.6
C=C1C(=O)CC[S+]1[CH2-]  27.7 ± 0.6
C=C=C=CCSCO  27.9 ± 0.6

CC1(C)OC=CC1=O  0.0
CC1=CC(O)CC1=O  0.3 ± 0.3
CC1COC=CC1=O  5.1 ± 0.3
C=C1CC(O)CC1=O  6.6 ± 0.3
C=C(C)/C(O)=C/C=O  8.4 ± 0.3
C=C(C)C(=O)CC=O  13.3 ± 0.3
C=C1COCCC1=O  16.3 ± 0.3
C=C(C)C(=O)/C=C/O  17.3 ± 0.3
C=C(C)/C(O)=C\C=O  21.1 ± 0.3
CC1=C2CC(OC1)O2  78.9 ± 0.4

CC1=C(Br)C(=N)SNS1  0.0
C=C1SNSC(N)=C1Br  2.6 ± 0.6
CC1=C(Br)C2(N)SN2S1  8.6 ± 0.7
CC1=C(Br)C(=N)[NH+]([S-])S1  24.2 ± 0.6
CC1=C(Br)C(=N)S[NH+]1[S-]  25.5 ± 0.6